Calculated relative energies of isomers, kcal/mol (gas phase, electronic energies; best shapes found; from a machine-learned potential, ±0.5 kcal/mol)

isomer,energy
C=C(F)/N=C/P(N)C=N,0.0
C=C=NC=P(N)(F)C=N,4.2
C=C=NC(F)P(N)C=N,12.0
C=C1[N-]C(F)P(=[NH2+])=CN1,19.6

---

isomer,energy
O=C(F)/C=C1\PS1,0.0
O=C(F)/C=C1/PS1,0.5
O=C(F)[C@@H]1[C@H]2SP21,1.3
O=C(F)C1PC1=S,21.0
O/C(F)=C\P=C=S,25.9